Calculated relative energies of isomers, kJ/mol (electronic energies, gas phase; best shapes found; ±3 kJ/mol)

CC1(C)C[C@](F)(P)C[C@@H]1Cl  0
CC(Cl)C(C)(C)CC(F)=P  64
CC(Cl)C(C)(C)/C=C(\F)P  69

CC1=C(N)C=NOC1Cl  0
CC1=C(Cl)ONC=C1N  68
CC(=C/Cl)/C(N)=C\N=O  94
CC1=C(N)[C]NOC1Cl  132

C1=CN2CC2=C1  0
C=C/C=C1C=N/1  41
C1=CC2=CN2C1  159

CC1CCC=C(S)C1=O  0
CC1=C(O)C(=S)CCC1  2
CC1CCCC(=S)C1=O  28
C[C@H]1C[C@H]2C[C@@]2(S)C1=O  63
C=CCC(=S)/C(O)=C/C  114
C=CCC(C)C(=O)C=S  129
C[C@H]1CCC=C2S[C@]21O  142
C=CCC(C)C(O)=C=S  199

N[C@H]1COC[C@@H]1C(F)=S  0
C=C(N)C(CO)C(F)=S  16
NC1COC/C1=C(\F)S  29

BrCC1NSC=CO1  0
O=CCS/N=C/CBr  8
O/C=C\S/N=C/CBr  26
O=CCSN/C=C/Br  35